Loss of formaldehyde, calculated (electronic energies, gas phase; closed-shell steps only; machine-learned potential)

(barrier; kcal/mol)
COC(SC)/C(S)=C/C(C)C>>C=O.CS/C=C(\S)CC(C)C  46.7 ± 0.8
NCC#CC(O)CO>>C=O.NCC=C=CO  49.2 ± 0.6
O=CC1(Cl)CCCCC1>>C=O.ClC1=CCCCC1  76.3 ± 0.6
COCC(C)(C)C=O>>C=C(C)COC.C=O  80.5 ± 0.4
OCc1cccc2ccccc12>>C=O.c1ccc2ccccc2c1  89.4 ± 0.5
C=C(CO)C(N=C=O)PC>>C=CC(N=C=O)PC.C=O  93.3 ± 0.7